Lowest calculated barriers found (gas phase, no zero-point energy; products apart, ions in contact; ±0.5 kcal/mol)

CC[C@@H](C)[C@H](O)[C@H](Cl)NC

| product | reaction energy (kcal/mol) | barrier (kcal/mol) |
|---|---|---|
| CC[C@@H](C)[C@H](O)/C=[NH+]/C.[Cl-] | 9.5 | 25.4 |
| CC/C(C)=C\C(Cl)NC.O | 13.5 | 74.7 |
| CC[C@@H](C)[C@H](Cl)C=O.CN | 17.4 | 82.3 |
| CCCC.CNC(Cl)C=O | 18.1 | 90.9 |
| CCCC.CN/C(Cl)=C\O | 25.6 | 114.3 |


C[Si](C)(C)CC=[NH2+]

| product | reaction energy (kcal/mol) | barrier (kcal/mol) |
|---|---|---|
| C=C[NH2+][Si](C)(C)C | -0.9 | 31.2 |
| CC1C[Si](C)(C)[NH2+]1 | -10.0 | 46.6 |
| CC(=[NH2+])[Si](C)(C)C | 0.1 | 54.1 |
| C.C[Si](C)=CC=[NH2+] | 24.7 | 54.3 |
| C[Si](C)(C)/C=C\[NH3+] | 17.5 | 70.0 |
| C[SiH](C)CCC=[NH2+] | 19.6 | 77.5 |